Computed activation energies (gas phase, no zero-point energy; relative to separate molecules; closed-shell steps only)

From C#[N+][O-].FC(F)(F)OC1=CC1

| product | barrier (kcal/mol) | kind |
|---|---|---|
| FC(F)(F)O[C@]12C[C@H]1C=NO2 | 9.9 ± 0.8 | [3+2] cycloaddition |
| C=[N+]([O-])C1C=C1OC(F)(F)F | 39.4 ± 0.8 | addition |
| O/N=C\C1C=C1OC(F)(F)F | 42.2 ± 0.8 | addition |
| FC(F)(F)O/C=N\OC1=CC1 | 60.2 ± 0.8 |  |

* * *

From C=C(CO)P(N)CO

| product | barrier (kcal/mol) | kind |
|---|---|---|
| C/C(CO)=P\N.C=O | 38.4 ± 0.6 | loss of formaldehyde |
| C/C(CO)=P/N.C=O | 40.2 ± 0.6 | loss of formaldehyde |
| C=C(CO)[PH]1(N)CO1 | 50.3 ± 0.6 |  |
| CC1(P(N)CO)CO1 | 62.1 ± 0.6 |  |
| NP1COCC1CO | 66.5 ± 0.6 |  |
| C=C(CO)P(=C)(N)O | 68.8 ± 0.6 | [1,2] shift of a group |
| C=CCO.N=PCO | 84.8 ± 0.6 |  |

* * *

From [SiH3]C1COCO1

| product | barrier (kcal/mol) | kind |
|---|---|---|
| C=COCO[SiH3] | 55.4 ± 0.4 |  |
| C1C[SiH2]OCO1 | 62.5 ± 0.4 |  |
| [SiH2-]C1COC[OH+]1 | 66.2 ± 0.4 | [1,3] hydrogen shift |
| C=O.[SiH3]C1CO1 | 69.3 ± 0.5 | loss of formaldehyde |
| COCC1O[SiH2]1 | 75.3 ± 0.5 |  |
| C=C([SiH3])OCO | 76.5 ± 0.4 |  |
| COCC(=O)[SiH3] | 78.8 ± 0.5 |  |
| OCO/C=C/[SiH3] | 79.1 ± 0.4 |  |
| C1O[C@H]2O[C@@H]1[SiH2]2.[H][H] | 91.1 ± 0.5 | loss of hydrogen |

* * *

From OC1=CC1.Oc1ccccc1

| product | barrier (kcal/mol) | kind |
|---|---|---|
| O=C1C[C@H]1[C@H]1C=CC=C(O)C1 | 37.5 ± 0.5 | addition |
| O=C1C[C@H]1[C@@]1(O)C=CC=CC1 | 39.7 ± 0.5 | addition |
| OC1=CC=CC(C2(O)C=C2)C1 | 45.3 ± 0.5 | addition |

* * *

From Br.C1=C(c2ccncc2)C1

| product | barrier (kcal/mol) | kind |
|---|---|---|
| BrC1(c2ccncc2)CC1 | 21.9 ± 2.1 | addition |
| BrC1C=NC=CC1=C1CC1 | 22.0 ± 2.1 | addition |
| Br[C@H]1C[C@@H]1c1ccncc1 | 34.2 ± 0.7 | addition |
| BrC1(C2=CC2)C=CN=CC1 | 41.7 ± 0.8 | addition |
| BrC1C/C1=C1/C=CN=CC1 | 42.0 ± 0.7 | addition |
| BrC1CC(C2=CC2)=CC=N1 | 43.1 ± 0.8 | addition |
| Br[C@H]1C=NC=C[C@@H]1C1=CC1 | 56.1 ± 0.8 | addition |

* * *

From C1=CCC=C1.N#Cc1ccc(C2=CC2)cc1

| product | barrier (kcal/mol) | kind |
|---|---|---|
| N#Cc1ccc([C@]23C[C@H]2[C@H]2C=C[C@@H]3C2)cc1 | 7.6 ± 1.1 | [4+2] cycloaddition |

* * *

From C=CO.CP(C)C1=CC1

| product | barrier (kcal/mol) | kind |
|---|---|---|
| CP(C)C1(CC=O)CC1 | 18.5 ± 0.6 | addition |
| CP(C)[C@H]1C[C@@H]1CC=O | 20.2 ± 0.6 | addition |

* * *

From Cl.[SiH3]C1=CC1

| product | barrier (kcal/mol) | kind |
|---|---|---|
| [SiH3]C1(Cl)CC1 | 33.0 ± 0.4 | addition |
| [SiH3][C@H]1C[C@@H]1Cl | 34.5 ± 0.4 | addition |
| Cl[SiH2]C1=CC1.[H][H] | 37.0 ± 0.4 |  |